Loss of hydrogen, calculated (electronic energies, gas phase; products apart, ions in contact; closed-shell steps only; from a machine-learned potential)

barrier, reaction energy in kcal/mol
c1ccc(CC2[NH2+]CCO2)cc1 | [H][H].c1ccc(CC2=[NH+]CCO2)cc1 | 78.2 ± 0.8 | 13.3 ± 0.8
[BH3-][SH+]CC#CC | BSCC#CC.[H][H] | 23.1 ± 0.4 | -0.9 ± 0.4
CNCNCO | CNCNC=O.[H][H] | 76.8 ± 0.4 | 6.0 ± 0.4
CCC(S)CC(C)(C)O | CCC(=S)CC(C)(C)O.[H][H] | 77.2 ± 0.6 | 30.6 ± 0.6
CC(C)CNSCO | CC(C)CNSC=O.[H][H] | 91.6 ± 0.6 | 17.8 ± 0.6
OCCNCCl | O=CCNCCl.[H][H] | 99.9 ± 0.4 | 28.2 ± 0.4
O/C(=N\CCl)C1(F)CS1 | O=C(/N=C/Cl)C1(F)CS1.[H][H] | 60.5 ± 0.6 | 28.0 ± 0.6
C/C(Br)=C(\N)F | C=C(Br)C(=N)F.[H][H] | 64.2 ± 0.4 | 29.3 ± 0.4
CC(N)[SiH](C)C | C[Si]1(C)CC1N.[H][H] | 91.2 ± 0.4 | 44.0 ± 0.4
COC(C)/C(C)=C(\C)S | C=C(C(C)=S)C(C)OC.[H][H] | 57.0 ± 0.6 | 34.1 ± 0.6
C=C1[SiH2]CCC1C | C=C1[C@@H](C)[C@H]2C[Si@@H]12.[H][H] | 99.9 ± 0.5 | 64.1 ± 0.5
C[C@@H]([Si@H](C)[C@H](O)PCl)[Si@@H](C)F | C[C@H]1[Si@H](C)[C@@H](PCl)O[Si@]1(C)F.[H][H] | 40.9 ± 0.8 | -15.0 ± 0.8